Calculated reaction energies (gas phase, no zero-point energy; products apart; machine-learned potential, ±2 kJ/mol)

reactant: C(=[NH:1])[CH2:2][CH:3]1CC1=[S:4]
product: C([NH:1][S:4]C1=[CH:3]C1)=[CH2:2]
bonds: broken C2-C3; formed N1-S4
reaction energy: 121 kJ/mol

reactant: S=[C:3]1C(CC=[NH:1])[CH2:2]1
product: S=[C:3]1C([CH3:2])CC=[N:1]1
bonds: broken N1-H4, C2-C3; formed N1-C3, C2-H4
reaction energy: -161 kJ/mol

reactant: C(C1C(=[S:4])[CH2:3]1)[CH:2]=[NH:1]
product: C1C2C(=[CH:3]2)[S:4][NH:1][CH2:2]1
bonds: broken C3-H5; formed N1-S4, C2-H5
reaction energy: 82 kJ/mol

reactant: S=C1CC1[CH2:3][CH:2]=[NH:1]
product: S=C1CC1[CH3:3].[N:1]#[CH:2]
bonds: broken N1-H4, C2-C3; formed C3-H4
reaction energy: 34 kJ/mol